Calculated reactions and barriers (electronic energies, gas phase; products apart; machine-learned potential)

reactant: C/C(O[C:2](C)=[CH2:1])=[N:3]\[SH:4]
product: CC1=[N+:3]([S-:4])[C:2](C)([CH3:1])O1
bonds: broken S4–H5; formed C1–H5, C2–N3
barrier: 47.8 ± 0.6 kcal/mol
reaction energy: +1.4 ± 0.6 kcal/mol

reactant: C=[C:1]([CH3:2])[O:3]/C(C)=[N:4]/S
product: C=[C:1]=[CH2:2].CC(=[O:3])[NH:4]S
bonds: broken C1–O3, C2–H5; formed N4–H5
barrier: 57.1 ± 0.6 kcal/mol
reaction energy: +19.3 ± 0.6 kcal/mol

reactant: C/[C:3](OC(=[CH2:1])[CH3:2])=[N:4]\S
product: C[CH:3]1OC(=[CH2:2])[CH2:1][N:4]1S
bonds: broken C2–H5; formed C1–N4, C3–H5
barrier: 70.1 ± 2.1 kcal/mol
reaction energy: +0.1 ± 0.6 kcal/mol